[4+2] cycloaddition: 12 computed examples (electronic energies, gas phase; relative to separate molecules; ±4 kJ/mol)

reaction energy in kJ/mol
- C/C=C(\Cl)N=O.C=CP → C[C@H]1C[C@H](P)ON=C1Cl: -188
- C/C(C=N)=N\S.FC(=S)/N=C\Cl → C[C@]1(C=N)SC(F)=N[C@@H](Cl)N1S: -82
- C/C(C=N)=N\S.FC(=S)/N=C\Cl → C[C@]1(C=N)SC(F)=N[C@H](Cl)N1S: -80
- C/C=C1/OS1.Clc1coc(Cl)n1 → C[C@H]1[C@]2(OS2)[C@H]2O[C@]1(Cl)N=C2Cl: -120
- C/C=C1/OS1.Clc1coc(Cl)n1 → C[C@H]1[C@@H]2O[C@@](Cl)(N=C2Cl)[C@]12OS2: -116
- C=CC(=C)CF.C=CC/N=C\P → FCC1=CCCC(C/N=C\P)C1: -195
- C=NC1=NSC=C1.CNN1C(=O)C1=S → CNN1C(=O)C12CN=C1C=CSN1S2: -7
- CSc1ncco1.N#CSOCN → CS[C@]12N=C[C@H](N=C1SOCN)O2: 33
- CC1(C=O)C=N1.N=CC(=S)Cl → C[C@]1([C@H]2NC=C(Cl)SO2)C=N1: -35
- CCn1ocnoo1.Clc1coc(Cl)n1 → CCN1OON2[C@H]3O[C@](Cl)(N=C3Cl)[C@H]2O1: 41
- C#C/C(F)=C\C.NC(Cl)C(=O)O → C[C@H]1C(F)=C=CO[C@@]1(O)[C@@H](N)Cl: 41
- C=C1PC1O.O=C=C=CO → O[C@H]1C#CO[C@]2(C1)P[C@H]2O: 113